Calculated reaction path (gas phase, electronic energies; from a machine-learned potential, ±0.7 kcal/mol)

C=C=C=CNOCCC → C=C=CC=N.CCC=O

Start (Å)
C 3.369 -1.242 3.896
C 2.844 -0.886 2.736
C 2.351 -0.547 1.623
C 1.822 -0.162 0.471
N 0.463 -0.292 0.165
O 0.303 -0.631 -1.207
C -0.593 0.301 -1.808
C -2.023 0.141 -1.339
C -2.944 1.130 -2.042
H 4.396 -1.003 4.133
H 2.783 -1.776 4.630
H 2.398 0.354 -0.285
H 0.029 -1.027 0.711
H -0.237 1.317 -1.620
H -0.512 0.094 -2.875
H -2.062 0.301 -0.261
H -2.346 -0.882 -1.533
H -2.627 2.156 -1.856
H -3.968 1.029 -1.691
H -2.944 0.971 -3.120

Saddle point (Å), 29 kcal/mol above the start
C 1.845 1.697 2.029
C 1.690 0.575 1.341
C 1.503 -0.481 0.672
C 1.636 -1.777 0.194
N 0.543 -2.493 0.072
O -0.094 -1.687 -1.722
C -0.357 -0.420 -1.424
C -1.754 -0.131 -0.902
C -1.880 1.268 -0.318
H 2.741 2.290 1.911
H 1.092 2.033 2.726
H 2.588 -2.061 -0.249
H 0.740 -3.366 -0.413
H 0.407 -0.090 -0.590
H -0.020 0.258 -2.224
H -1.978 -0.888 -0.149
H -2.462 -0.271 -1.721
H -1.222 1.390 0.544
H -2.900 1.467 0.009
H -1.613 2.030 -1.051

Product (Å), -44 kcal/mol from the start
C 3.426 1.796 2.268
C 2.411 1.213 1.692
C 1.400 0.604 1.114
C 1.334 -0.852 1.015
N 0.343 -1.417 0.440
O -0.475 -1.477 -3.217
C -0.855 -0.747 -2.333
C -2.204 -0.863 -1.670
C -2.557 0.367 -0.849
H 4.301 2.076 1.697
H 3.413 2.015 3.326
H 2.170 -1.399 1.453
H 0.459 -2.428 0.451
H 0.581 1.171 0.688
H -0.205 0.066 -1.963
H -2.163 -1.746 -1.029
H -2.940 -1.067 -2.447
H -1.819 0.514 -0.062
H -3.531 0.258 -0.379
H -2.583 1.263 -1.469

Changing bonds at start, saddle and product (Å; atoms numbered as listed): N5–O6 1.42, 2.07, 3.75; C7–H14 1.09, 1.18, 3.86; C3–H14 4.55, 1.72, 1.08